Calculated reactions (electronic energies, gas phase; relative to separate molecules)

CC(C)(C)/C=C/O.P
  CC(C)(C)C(P)CO   barrier 51.0 ± 0.6 kcal/mol  (addition)
  CC(C)(C)CC(O)P   barrier 65.5 ± 0.6 kcal/mol  (addition)
  CC(C)(C)/C=C/P.O   barrier 74.2 ± 0.6 kcal/mol

* * *

N#Cc1ccc(/C=C/O)cc1.P
  N#Cc1ccc(CC(O)P)cc1   barrier 47.7 ± 0.8 kcal/mol  (addition)

* * *

C[Si](C)(C)/C=C/O.P
  C[Si](C)(C)CC(O)P   barrier 43.6 ± 0.6 kcal/mol  (addition)
  C[Si](C)(C)C(P)CO   barrier 51.6 ± 0.6 kcal/mol  (addition)

* * *

O/C=C\c1ccccc1.P
  OC(P)Cc1ccccc1   barrier 49.0 ± 0.7 kcal/mol  (addition)
  O/C=C\C1(P)C=CCC=C1   barrier 53.0 ± 0.7 kcal/mol  (addition)
  OC(P)/C=C1/C=CC=CC1   barrier 53.6 ± 2.1 kcal/mol  (addition)